Calculated reactions (gas phase, electronic energies; closed-shell steps only)

From FC1CSC/C(=C/Cl)O1
1. C=C(CCl)OC(F)C=S; barrier 250 ± 3 kJ/mol
2. O=C(CCl)CS/C=C\F; barrier 265 ± 3 kJ/mol

* * *

From OCC(=S)CO
1. OCC1(S)CO1; barrier 200 ± 2 kJ/mol
2. O/C=C(/S)CO; barrier 223 ± 2 kJ/mol
3. OCC1(O)CS1; barrier 245 ± 2 kJ/mol
4. OC/C([S-])=C\[OH2+]; barrier 250 ± 2 kJ/mol
5. C=C(CO)SO; barrier 290 ± 2 kJ/mol
6. O=CC(=S)CO.[H][H]; barrier 391 ± 2 kJ/mol

* * *

From C=C=C1[SiH2]COCS1
1. CC#C[SiH2]COC=S; barrier 236 ± 2 kJ/mol
2. C=C=C1SCO[SiH]1C; barrier 255 ± 2 kJ/mol
3. C=C1COC[SiH2]C1=S; barrier 267 ± 2 kJ/mol
4. C=C=C([SiH2]C)SC=O; barrier 336 ± 9 kJ/mol